Computed barriers and reaction energies (electronic energies, gas phase; relative to the pair in contact; products in contact; closed-shell steps only)

reactant: N#CCC=[C:1]=O.[Cl-:2]
product: N#CC/C=[C:1](\[O-])[Cl:2]
bonds: formed C1–Cl2
barrier: 29 ± 2 kJ/mol
reaction energy: 0 ± 2 kJ/mol

reactant: O=[C:1]=CC[C:2]#[N:3].[Cl-:4]
product: [O-][C:1]1=CC[C:2]([Cl:4])=[N:3]1
bonds: formed C1–N3, C2–Cl4
barrier: 118 ± 2 kJ/mol
reaction energy: 77 ± 2 kJ/mol

reactant: N#[C:3][CH2:2]C=[C:1]=O.[Cl-:4]
product: N#[C:3]/[C:1]([O-])=C\[CH2:2][Cl:4]
bonds: broken C2–C3; formed C1–C3, C2–Cl4
barrier: 208 ± 2 kJ/mol
reaction energy: 31 ± 2 kJ/mol

reactant: N#C[CH2:3][CH:1]=[C:2]=O.[Cl-:4]
product: N#C[CH2:3]/[C:2]([O-])=[CH:1]\[Cl:4]
bonds: broken C1–C3; formed C1–Cl4, C2–C3
barrier: 277 ± 2 kJ/mol
reaction energy: 66 ± 2 kJ/mol

reactant: CN(C=[C:1]=[O:2])[CH3:3].[Cl-]
product: CN1C=[C:1]([OH:2])[CH2:3]1.[Cl-]
bonds: broken C3–H4; formed C1–C3, O2–H4
barrier: 142 ± 2 kJ/mol
reaction energy: -66 ± 2 kJ/mol

reactant: N#[C-:2].O=C=[CH:1]C1CC1
product: N#[CH:2].[O-]C#[C:1]C1CC1
bonds: broken C1–H3; formed H3–C2
barrier: 36 ± 2 kJ/mol
reaction energy: 24 ± 2 kJ/mol

reactant: N#[C-:4].O=[C:1]=C[CH:2]1C[CH2:3]1
product: N#[C:4][CH:2]1C=[C:1]([O-])[CH2:3]C1
bonds: broken C2–C3; formed C1–C3, C2–C4
barrier: 165 ± 2 kJ/mol
reaction energy: -183 ± 2 kJ/mol

reactant: N#[C-:4].O=[C:1]=CC1[CH2:2][CH2:3]1
product: N#[C:4][CH2:3]C1C=[C:1]([O-])[CH2:2]1
bonds: broken C2–C3; formed C1–C2, C3–C4
barrier: 172 ± 3 kJ/mol
reaction energy: -103 ± 2 kJ/mol

reactant: CC(C)[CH:1]=C=O.N#[C-:2]
product: CC(C)[C:1]#C[O-].N#[CH:2]
bonds: broken C1–H3; formed H3–C2
barrier: 48 ± 2 kJ/mol
reaction energy: 37 ± 2 kJ/mol

reactant: C[CH:2](C)[CH:1]=C=O.N#[C-:3]
product: C[CH:2](C)[C:3]#N.[O-]C#[CH:1]
bonds: broken C1–C2; formed C2–C3
barrier: 222 ± 2 kJ/mol
reaction energy: 10 ± 2 kJ/mol

reactant: CC(C)C=C=[O:1].N#[C-:2]
product: CC(C)/C=[C-]/[O:1][C:2]#N
bonds: formed O1–C2
barrier: 226 ± 2 kJ/mol
reaction energy: 134 ± 3 kJ/mol

reactant: CC[CH:1]=C=O.N#C[CH2-:2]
product: CC[C:1]#C[O-].N#C[CH3:2]
bonds: broken C1–H3; formed H3–C2
barrier: 12 ± 2 kJ/mol
reaction energy: -48 ± 2 kJ/mol

reactant: C[CH2:1]C=C=O.N#C[CH2-:2]
product: C/[CH:1]=C/[C-]=O.N#C[CH3:2]
bonds: broken C1–H3; formed H3–C2
barrier: 106 ± 2 kJ/mol
reaction energy: 103 ± 2 kJ/mol

reactant: N#C[CH2-:2].O=C=CC[CH3:1]
product: N#C[CH3:2].O=C=CC[CH2-:1]
bonds: broken C1–H3; formed H3–C2
barrier: 134 ± 3 kJ/mol
reaction energy: 131 ± 2 kJ/mol

reactant: CC(C)[CH:1]=C=O.N#C[CH2-:2]
product: CC(C)[C:1]#C[O-].N#C[CH3:2]
bonds: broken C1–H3; formed H3–C2
barrier: 10 ± 3 kJ/mol
reaction energy: -51 ± 3 kJ/mol

reactant: CC(C=C=O)[CH3:1].N#C[CH2-:2]
product: CC(C=C=O)[CH2-:1].N#C[CH3:2]
bonds: broken C1–H3; formed H3–C2
barrier: 141 ± 3 kJ/mol
reaction energy: 129 ± 3 kJ/mol

reactant: C[CH:2](C)[CH:1]=C=O.N#C[CH2-:3]
product: C[CH:2](C)[CH2:3]C#N.[O-]C#[CH:1]
bonds: broken C1–C2; formed C2–C3
barrier: 294 ± 3 kJ/mol
reaction energy: -61 ± 3 kJ/mol

reactant: C=[C:1]=[O:2].[O-]P(O)(=[O:3])[OH:4]
product: C=[C:1]([OH:2])[O:3]P(=O)(O)[O-:4]
bonds: broken O4–H5; formed C1–O3, O2–H5
barrier: 6 ± 2 kJ/mol
reaction energy: -66 ± 3 kJ/mol

reactant: O=C=[CH2:1].[O-]P(O)(O)=[O:2]
product: O=P(O)(O)[OH:2].[O-]C#[CH:1]
bonds: broken C1–H3; formed H3–O2
barrier: 33 ± 2 kJ/mol
reaction energy: 10 ± 2 kJ/mol

reactant: O=[C:2]=[CH2:1].O=[P:3](O)(O)[O-:4]
product: O=[C:2]1[CH2:1][P:3]([O-])(O)(O)[O:4]1
bonds: formed C1–P3, C2–O4
barrier: 101 ± 2 kJ/mol
reaction energy: 46 ± 2 kJ/mol

reactant: O=C=[CH2:1].[O-]P(O)(O)=[O:2]
product: O=[C-][CH2:1][O:2]P(=O)(O)O
bonds: formed C1–O2
barrier: 223 ± 3 kJ/mol
reaction energy: 221 ± 2 kJ/mol

reactant: Nc1ccc(C=[C:1]=O)[cH:2]c1.O=P([O-])(O)[OH:3]
product: NC1=C[CH:2]([O:3]P(=O)([O-])O)/C(=C/[CH:1]=O)C=C1
bonds: broken O3–H4; formed C1–H4, C2–O3
barrier: 405 ± 4 kJ/mol
reaction energy: 105 ± 4 kJ/mol